[4+2] cycloaddition, calculated (gas phase, no zero-point energy; relative to separate molecules; from a machine-learned potential, ±4 kJ/mol)

(barrier; kJ/mol)
- C[C@H]1N[C@H]1C=S.Cc1nc(P)co1 → C[C@H]1N[C@H]1[C@@H]1S[C@]2(C)N=C(P)[C@H]1O2: 58
- B1C=C=CN=C1.S=C1CCOC1 → B1C=C2C=N[C@H]1[C@@]1(CCOC1)S2: 61
- C#CSSNC.Fc1ncoc1Cl → CNSSC1=C[C@H]2N=C(F)[C@]1(Cl)O2: 79
- C=C(C)C=C=N.C=C1C(=N)C1S → CC1=CC(=N)C[C@]2(C1)C(=N)[C@@H]2S: 84
- C/N=N/C(C)=N.C=C1PC1O → CC1=NN(C)C[C@]2(N1)P[C@H]2O: 84
- C=C(N)C(O)=S.C=N[C@H]1S[C@@H]1C → C[C@H]1S[C@@H]1N1CCC(N)=C(O)S1: 84
- C=CC1=CC1N.CCc1ccco1 → CC[C@]12C=C[C@H](C[C@H]1C1=C[C@@H]1N)O2: 97
- C=C1CNP1.O=C1SNC1=S → C1NPC12CSC1=C(O2)SN1: 104
- C=c1onc(C)c1=C.CP(C)C(=O)F → Cc1noc2c1CC(F)(P(C)C)OC2: 108
- C/N=N/C(C)=N.C=C1PC1O → CC1=NN(C)[C@]2(CN1)P[C@H]2O: 109
- C=CCSP.CC(=N)C=C=O → CC1=CC(=O)CC(CSP)N1: 110
- C=CNC1=NC1.N#CC(=O)C=O → O=CC1=C=NC(NC2=NC2)CO1: 159